Isomers, calculated energies in kJ/mol (gas phase, no zero-point energy; best shapes found; ±3 kJ/mol)

CN/C(C)=N\C(Cl)=C\SC < C/N=C(C)/N=C(/Cl)CSC < CSCC1(Cl)N=C(C)N1C < C=C(Cl)/N=C(/C)N(C)SC < [CH2-][S+]1CC(Cl)N=C(C)N1C
0, 3, 30, 60, 148

C=C1C=N[C@](C)(O)[C@@H]1OC < CO/C(C(C)=O)=C(/C)C=N < CO/C(C(C)=O)=C(\C)C=N < C=C(C=N)/C(OC)=C(/C)O < C=C(O)[C@]1(OC)C(=C)[C@H]1N
0, 14, 20, 38, 178